Easiest reactions found, calculated (gas phase, electronic energies; products apart)

reaction, reaction energy, barrier (kJ/mol)
C#CC#CC(N)(F)F >> C#CC#CC(=N)F.F  50 ± 2  212 ± 2
C#CC#CC(N)(F)F >> C#CC1=[C-]C(F)(F)[NH2+]1  236 ± 2  248 ± 2
C#CC#CC(N)(F)F >> FC1(F)[C-]=C=C=C[NH2+]1  289 ± 3  294 ± 3
C#CC#CC(N)(F)F >> C=C=C=C1NC1(F)F  102 ± 2  349 ± 3
C#CC#CC(N)(F)F >> C#CC#C.N=C(F)F  82 ± 2  357 ± 2
C#CC#CC(N)(F)F >> C#C/C=C1/NC1(F)F  67 ± 2  392 ± 2
C/N=C(/CC[SiH3])C(C)=C=S >> C=N/C(CC[SiH3])=C(/C)C=S  -15 ± 3  86 ± 3
C/N=C(/CC[SiH3])C(C)=C=S >> CC1[C]SCN=C1CC[SiH3]  87 ± 3  246 ± 9